Lowest calculated barriers found (gas phase, electronic energies; reactants and products apart; closed-shell steps only; from a machine-learned potential)

C#COC(=C)C.C=CNC1=NC1
* C#COC(=C)CC1(NC=C)CN1, barrier 32.1 ± 0.8 kcal/mol   ΔE -20.3 ± 0.8 kcal/mol  (addition)
* C#CO[C@@H](C)C[C@]1(NC=C)C=N1, barrier 40.6 ± 0.8 kcal/mol   ΔE -16.2 ± 0.8 kcal/mol  (addition)
* C=C(C)O/C=C/C/C=N\C1=NC1, barrier 44.4 ± 0.8 kcal/mol   ΔE -41.9 ± 0.8 kcal/mol  (addition)
* C#COC(C)CC/C=N\C1=NC1, barrier 47.5 ± 0.8 kcal/mol   ΔE -19.2 ± 0.8 kcal/mol  (addition)
FCCC(F)c1ccncc1
* F.FC/C=C/c1ccncc1, barrier 61.7 ± 0.8 kcal/mol   ΔE 12.6 ± 0.8 kcal/mol  (loss of hydrogen fluoride)
* C=CC(F)c1ccncc1.F, barrier 64.2 ± 0.8 kcal/mol   ΔE 15.0 ± 0.8 kcal/mol  (loss of hydrogen fluoride)
* F[C@@H]1C[C@H](F)C2=CCN=C[C@@H]21, barrier 99.6 ± 0.8 kcal/mol   ΔE 18.3 ± 0.8 kcal/mol
* F[C@@H]1C[C@@H](F)[C@@H]2C=NCC=C12, barrier 100.7 ± 0.8 kcal/mol   ΔE 17.4 ± 0.8 kcal/mol
C=NOC(=O)CBr
* C#N.O=C(O)CBr, barrier 33.8 ± 0.5 kcal/mol   ΔE -32.6 ± 0.5 kcal/mol  (loss of hydrogen cyanide)
* C=[NH+][O-].O=C=CBr, barrier 52.7 ± 0.5 kcal/mol   ΔE 48.0 ± 0.5 kcal/mol
* C=NO/C(O)=C\Br, barrier 69.9 ± 0.5 kcal/mol   ΔE 20.7 ± 0.5 kcal/mol  ([1,3] hydrogen shift)
* N=COC(=O)CBr, barrier 71.7 ± 0.5 kcal/mol   ΔE -35.9 ± 0.5 kcal/mol
* CN=O.O=C=CBr, barrier 80.8 ± 0.5 kcal/mol   ΔE 49.9 ± 0.5 kcal/mol
CC(=O)O/N=C/B(O)O
* CC(=O)O.N#CB(O)O, barrier 31.4 ± 0.6 kcal/mol   ΔE -36.8 ± 0.6 kcal/mol  (loss of acetic acid)
* C#N.CC(=O)OB(O)O, barrier 55.6 ± 0.6 kcal/mol   ΔE -52.4 ± 0.6 kcal/mol  (loss of hydrogen cyanide)
* C=C=O.O=NCB(O)O, barrier 76.6 ± 0.7 kcal/mol   ΔE 50.6 ± 0.6 kcal/mol  (loss of ketene)
O=C(O)CC(=O)O/N=C/[N+](=O)[O-]
* N#C[N+](=O)[O-].O=C(O)CC(=O)O, barrier 38.6 ± 0.8 kcal/mol   ΔE -16.0 ± 0.8 kcal/mol
* O=NO/C=N/OC(=O)CC(=O)O, barrier 53.0 ± 0.8 kcal/mol   ΔE -8.3 ± 0.8 kcal/mol  ([1,2] shift of a group)
CC1(C)SC(CS)=C1S
* CC(C)=C(S)C(=S)CS, barrier 27.9 ± 0.6 kcal/mol   ΔE 2.5 ± 0.6 kcal/mol  (ring opening)
* C=C1SC(C)(C)C1=S.S, barrier 34.0 ± 0.6 kcal/mol   ΔE 13.6 ± 0.6 kcal/mol  (loss of hydrogen sulfide)
* CC1(C)[S+]=C(CS)C1[S-], barrier 41.0 ± 0.6 kcal/mol   ΔE 37.7 ± 2.1 kcal/mol  ([1,2] hydrogen shift)
* CC1(C)S[C@@]2(CS)S[C@@H]12, barrier 41.2 ± 0.6 kcal/mol   ΔE 0.9 ± 0.6 kcal/mol
* CC1(C)S[C@@]2(CS2)[C@H]1S, barrier 49.3 ± 0.6 kcal/mol   ΔE -0.3 ± 0.6 kcal/mol
* CC1(C)S/C(=C/S)C1=S.[H][H], barrier 54.1 ± 0.6 kcal/mol   ΔE 23.8 ± 0.6 kcal/mol  (loss of hydrogen)
* C=C1SC(C)(C)C1(S)S, barrier 57.4 ± 2.1 kcal/mol   ΔE 3.8 ± 0.6 kcal/mol  ([1,3] shift of a group)
* C=C(C)C(S)C(=S)CS, barrier 82.0 ± 0.7 kcal/mol   ΔE 6.7 ± 0.6 kcal/mol